Calculated reactions (electronic energies, gas phase; closed-shell steps only; from a machine-learned potential)

CC1=[C:1](N)[N:2]([OH:3])SC(Cl)=C1>>CC1=C[C-](Cl)[S+]=[N:2][C:1]1(N)[OH:3]
broken N2–O3; formed C1–O3
activation energy 17.5 ± 0.7 kcal/mol

CC1=C(N)[N:1](O)[S:2]C(Cl)=C1>>CC(=C/C(Cl)=[S:2])/C(N)=[N:1]/O
broken N1–S2
activation energy 22.5 ± 2.1 kcal/mol

CC1=[C:1](N)N([OH:2])S[C:3](Cl)=C1>>CC1=C[C@H:3](Cl)SN2[C@@:1]1(N)[O:2]2
broken O2–H4; formed C1–O2, C3–H4
activation energy 41.0 ± 0.7 kcal/mol

CC1=C(N)[N:1]([OH:2])[S:3]C(Cl)=[CH:4]1>>C/C(=C(\N)[N:1]=[O:2])[CH2:4]C(Cl)=[S:3]
broken N1–S3, O2–H5; formed C4–H5
activation energy 45.0 ± 0.7 kcal/mol

CCC[C@:1]1(C)CC[C@H:2]1[OH:3]>>CCC[CH:1](C)CC[CH:2]=[O:3]
broken C1–C2, O3–H4; formed C1–H4
activation energy 76.1 ± 0.4 kcal/mol

CCC[C@]1(C)C[CH2:1][C@H:2]1[OH:3]>>CCCC(C)(C[CH3:1])[CH:2]=[O:3]
broken C1–C2, O3–H4; formed C1–H4
activation energy 76.3 ± 0.4 kcal/mol

CCC[C@]1(C)[CH2:1][CH2:2][C@H:3]1O>>CCCC(C)([CH3:1])[C:3](O)=[CH2:2]
broken C1–C2, C3–H4; formed C1–H4
activation energy 88.2 ± 2.0 kcal/mol

CC[C:1](O)=C=[C:2](CC)[CH:3](O)[OH:4]>>CC[CH:1](O)C#[C:2]CC.O[CH:3]=[O:4]
broken C2–C3, O4–H5; formed C1–H5
activation energy 43.4 ± 0.5 kcal/mol

CCC(O)=C=C(CC)[CH:1]([OH:2])[OH:3]>>CCC(O)=C=C(CC)[CH:1]=[O:2].[OH2:3]
broken C1–O3, O2–H4; formed O3–H4
activation energy 47.3 ± 0.5 kcal/mol

CCC(C(O)O)=[C:2]=C(CC)[OH:1]>>CCC(=[O:1])/[CH:2]=C(\CC)C(O)O
broken O1–H3; formed C2–H3
activation energy 51.9 ± 0.4 kcal/mol

CCC(O)=C=[C:1](CC)[CH:2](O)[OH:3]>>CCC(O)=C=[CH:1]CC.O[CH:2]=[O:3]
broken C1–C2, O3–H4; formed C1–H4
activation energy 81.8 ± 0.5 kcal/mol

CCC(=C=[C:2]([CH2:1]C)[OH:3])C(O)O>>CCC(=C=[C:2]=[CH:1]C)C(O)O.[OH2:3]
broken C1–H4, C2–O3; formed O3–H4
activation energy 85.6 ± 0.5 kcal/mol

CCC(=C=[C:2]([CH2:1]C)[OH:3])C(O)O>>CCC(=C=[C:2]=[O:3])C(O)O.C[CH3:1]
broken C1–C2, O3–H4; formed C1–H4
activation energy 93.4 ± 0.5 kcal/mol